Computed activation energies (gas phase, no zero-point energy; closed-shell steps only; from a machine-learned potential)

reactant: C[C@@H]1C[S:1][C@:2](C)([OH:3])C1
product: CC(C[SH:1])C[C:2](C)=[O:3]
bonds: broken S1–C2, O3–H4; formed S1–H4
barrier: 44.9 ± 0.6 kcal/mol

reactant: C[C@@H]1CS[C@:1]([CH3:2])([OH:3])C1
product: CC1CS[C:1](=[O:3])C1.[CH4:2]
bonds: broken C1–C2, O3–H4; formed C2–H4
barrier: 85.6 ± 0.6 kcal/mol

reactant: C[C@@H]1CS[C@:1](C)([OH:2])[CH2:3]1
product: CC(CS[C:1](C)=[O:2])[CH3:3]
bonds: broken C1–C3, O2–H4; formed C3–H4
barrier: 86.6 ± 0.6 kcal/mol

---

reactant: C[C@:1]12C[C@@H](O)[CH2:2][C@H:3]1[C@H]2F
product: C[C@@H:1]1C[C@@H](O)[CH:2]=[CH:3][C@H]1F
bonds: broken C1–C3, C2–H4; formed C1–H4
barrier: 67.3 ± 2.1 kcal/mol

reactant: C[C@@:1]12[C@H](F)[C@@H:3]1C[C@H](O)[CH2:2]2
product: C[C:1]1=[CH:2][C@@H](O)C[CH2:3][C@H]1F
bonds: broken C1–C3, C2–H4; formed C3–H4
barrier: 67.6 ± 2.1 kcal/mol

---

reactant: C[C@@H:1]1C2=C=[N:2][O:3][C@@:4]1(O)C=CC2
product: C/[CH:1]=C(\C#[N:2])C/C=C\[C:4](O)=[O:3]
bonds: broken C1–C4, N2–O3
barrier: 5.1 ± 0.8 kcal/mol

reactant: C[C@@H]1C2=C=N[O:1][C@@:2]1([OH:3])C=CC2
product: CC1C(=C=N[OH:1])CC=C[C:2]1=[O:3]
bonds: broken O1–C2, O3–H4; formed O1–H4
barrier: 37.4 ± 0.8 kcal/mol

---

reactant: CC/[N:4]=N/[C:3](C)(N)[O:2]C(C)=[CH2:1]
product: CC[N:4](/N=[C:3](/C)N)[CH2:1]C(C)=[O:2]
bonds: broken O2–C3; formed C1–N4
barrier: 26.1 ± 0.8 kcal/mol

reactant: C=C(C)[O:1][C:2](C)(/N=N/CC)[NH2:3]
product: C=C(C)[OH:1].CC/N=N/[C:2](C)=[NH:3]
bonds: broken O1–C2, N3–H4; formed O1–H4
barrier: 47.9 ± 2.1 kcal/mol

reactant: C=C(C)O[C:1](/N=N/CC)([CH3:2])[NH2:3]
product: C=C(C)O[C:1](/N=N/CC)=[CH2:2].[NH3:3]
bonds: broken C1–N3, C2–H4; formed N3–H4
barrier: 79.1 ± 0.8 kcal/mol

---

reactant: C=N[Si@@H]1C[O:1][C@H:2](C)[NH:3]1
product: C=N[SiH](C[OH:1])/[N:3]=[CH:2]/C
bonds: broken O1–C2, N3–H4; formed O1–H4
barrier: 65.5 ± 0.6 kcal/mol

reactant: C=N[Si@@H]1C[O:1][C@H:2](C)[NH:3]1
product: C=N[SiH](C[OH:1])/[N:3]=[CH:2]\C
bonds: broken O1–C2, N3–H4; formed O1–H4
barrier: 66.8 ± 0.6 kcal/mol

---

reactant: SCCCC[C:1]#C[CH2:2][Br:3]
product: SCCCC[C:1](=C=[CH2:2])[Br:3]
bonds: broken C2–Br3; formed C1–Br3
barrier: 50.6 ± 2.1 kcal/mol

reactant: SCCC[CH2:1]C#C[CH2:2][Br:3]
product: SCCC[CH:1]=C=C=[CH2:2].[BrH:3]
bonds: broken C1–H4, C2–Br3; formed Br3–H4
barrier: 54.9 ± 0.7 kcal/mol

reactant: SC[CH2:1][CH2:2][CH2:3]C#[C:4]CBr
product: BrC[CH:4]=C=[CH2:3].SC[CH:1]=[CH2:2]
bonds: broken C1–H5, C2–C3; formed C4–H5
barrier: 58.8 ± 0.7 kcal/mol

reactant: BrC[C:3]#[C:2]CCCC[SH:1]
product: BrC[CH:3]1[S+:1]2CCCC[C-:2]21
bonds: broken S1–H4; formed S1–C2, S1–C3, C3–H4
barrier: 62.0 ± 2.1 kcal/mol

reactant: BrCC#CCC[CH2:3][CH2:2][SH:1]
product: BrCC#CCC[CH:3]=[CH2:2].[SH2:1]
bonds: broken S1–C2, C3–H4; formed S1–H4
barrier: 76.0 ± 0.6 kcal/mol

---

reactant: NO[C:1]1=[CH:2]CNS[SiH]1[OH:3]
product: NO[C@:1]12[Si@H](SNC[CH2:2]1)[O:3]2
bonds: broken O3–H4; formed C1–O3, C2–H4
barrier: 58.5 ± 0.7 kcal/mol

reactant: NOC1=C[CH2:1][NH:2][S:3][SiH]1O
product: NO/C(=C/[CH:1]=[NH:2])[SiH](O)[SH:3]
bonds: broken C1–H4, N2–S3; formed S3–H4
barrier: 64.1 ± 2.1 kcal/mol

---

reactant: CC(F)C(/C(=C\[SH:2])C1=CC1)=[CH2:1]
product: CC(F)/C(=C(/C=[S:2])C1=CC1)[CH3:1]
bonds: broken S2–H3; formed C1–H3
barrier: 29.8 ± 0.8 kcal/mol

reactant: CC(F)[C:2](=[CH2:1])/[C:3](=C\[SH:4])C1=CC1
product: C[C@H](F)[C@H:2]1[CH2:1][C@@:3]1(C=[S:4])C1=CC1
bonds: broken S4–H5; formed C1–C3, C2–H5
barrier: 47.7 ± 2.1 kcal/mol

reactant: CC(F)C(/C(C1=CC1)=[CH:2]\[SH:3])=[CH2:1]
product: CC(F)C1=C(C2=CC2)[CH2:2][S:3][CH2:1]1
bonds: broken S3–H4; formed C1–S3, C2–H4
barrier: 48.4 ± 0.8 kcal/mol

reactant: C=C(/C(C1=C[CH2:2]1)=[CH:1]\S)C(C)F
product: C=C(C(=C1C=[CH:2]1)[CH2:1]S)C(C)F
bonds: broken C2–H3; formed C1–H3
barrier: 67.1 ± 0.8 kcal/mol

reactant: C=[C:1](/C(=C\[SH:2])C1=CC1)[CH:3](C)F
product: C=[C:1]=C(C=[S:2])C1=CC1.C[CH2:3]F
bonds: broken C1–C3, S2–H4; formed C3–H4
barrier: 79.0 ± 0.8 kcal/mol

---

reactant: CO[C@@:3]([C@H](C)Br)([O:2]C(C)=[CH2:1])[CH3:4]
product: CC([CH3:1])=[O:2].CO[C:3](C(C)Br)=[CH2:4]
bonds: broken O2–C3, C4–H5; formed C1–H5
barrier: 38.7 ± 0.8 kcal/mol

reactant: CO[C@:3](C)([O:2]C(C)=[CH2:1])[C@H:4](C)Br
product: CC([CH3:1])=[O:2].CO/[C:3](C)=[C:4](\C)Br
bonds: broken O2–C3, C4–H5; formed C1–H5
barrier: 41.1 ± 0.8 kcal/mol

---

reactant: C1C[C@@H:1]2[NH:2]CC[C@H]1[O:3]2
product: C1C[CH:1]=[N:2]CCC1[OH:3]
bonds: broken C1–O3, N2–H4; formed O3–H4
barrier: 62.0 ± 0.6 kcal/mol

reactant: C1C[C@H:2]2[CH2:1]CN[C@@H]1[O:3]2
product: C1C[CH:2]=[CH:1]CNC1[OH:3]
bonds: broken C1–H4, C2–O3; formed O3–H4
barrier: 78.2 ± 0.6 kcal/mol

reactant: C1C[NH:4][C@H:3]2C[CH2:2][C@@H:1]1[O:5]2
product: C(C/[N:4]=[CH:3]/C[CH3:2])[CH:1]=[O:5]
bonds: broken C1–C2, C3–O5, N4–H6; formed C2–H6
barrier: 89.5 ± 0.6 kcal/mol

reactant: C1C[NH:3][C@@H:2]2O[C@H]1C[CH2:1]2
product: C1C[N:3]=[CH:2]OC1C[CH3:1]
bonds: broken C1–C2, N3–H4; formed C1–H4
barrier: 96.5 ± 0.6 kcal/mol

reactant: C1C[C@@H]2O[C@H]1[NH:3][CH2:1][CH2:2]2
product: C1C[C@@H]([CH3:2])O[C@H]1[N:3]=[CH2:1]
bonds: broken C1–C2, N3–H4; formed C2–H4
barrier: 112.9 ± 0.6 kcal/mol

reactant: C1C[C@@H]2O[C@H]1[NH:3][CH2:1][CH2:2]2
product: C1C[C@@H]2O[C@H]1[NH:3][C@H:2]2[CH3:1]
bonds: broken C1–N3, C2–H4; formed C1–H4, C2–N3
barrier: 114.5 ± 0.7 kcal/mol

---

reactant: C/[O+:2]=C(\CC(F)F)[OH:1]
product: C[OH+:2]C(CC(F)F)=[O:1]
bonds: broken O1–H3; formed O2–H3
barrier: 46.9 ± 0.6 kcal/mol

---

reactant: CC(C(=O)[C:2]#[CH:1])[SH:3]=O
product: CC1C(=O)[C:2](=[CH2:1])[S:3]1=O
bonds: broken S3–H4; formed C1–H4, C2–S3
barrier: 24.8 ± 0.6 kcal/mol

reactant: C#CC(=O)[CH:1]([CH3:2])[SH:4]=[O:3]
product: C#CC(=O)[CH:1]=[CH2:2].[OH:3][SH:4]
bonds: broken C1–S4, C2–H5; formed O3–H5
barrier: 29.9 ± 0.6 kcal/mol

reactant: C[CH:3](C(=O)[C:2]#[CH:1])[SH:5]=[O:4]
product: C[CH:3]1C(=O)/[C:2]1=[CH:1]/[O:4][SH:5]
bonds: broken C3–S5; formed C1–O4, C2–C3
barrier: 43.7 ± 0.6 kcal/mol